Calculated reactions, lowest barriers found (electronic energies, gas phase; reactants and products apart; closed-shell steps only; from a machine-learned potential)

COSC(C)N=O
→ C/C=N/OSOC: barrier 40.3 ± 2.1 kcal/mol, ΔE -7.6 ± 0.5 kcal/mol
→ CC=S.CON=O: barrier 46.6 ± 0.5 kcal/mol, ΔE 10.8 ± 0.5 kcal/mol
→ C=CSOC.N=O: barrier 52.2 ± 0.5 kcal/mol, ΔE 28.6 ± 0.5 kcal/mol
→ COC(C)SN=O: barrier 65.0 ± 0.7 kcal/mol, ΔE -15.2 ± 0.5 kcal/mol


C=C(N)C(O)(CC)CO
→ C=O.CC/C(O)=C(/C)N: barrier 37.6 ± 0.6 kcal/mol, ΔE 24.0 ± 0.6 kcal/mol
→ CC[C@]1(CO)O[C@@]1(C)N: barrier 43.0 ± 0.6 kcal/mol, ΔE 6.9 ± 0.6 kcal/mol
→ C=C(N)/C(=C/O)CC.O: barrier 74.4 ± 0.6 kcal/mol, ΔE 11.1 ± 0.6 kcal/mol
→ C=C(N)C(=O)CC.CO: barrier 90.1 ± 0.6 kcal/mol, ΔE 12.1 ± 0.6 kcal/mol


COC1=C(C)N(C)C1
→ C=C(OC)/C(C)=N/C: barrier 32.1 ± 0.6 kcal/mol, ΔE -18.7 ± 0.6 kcal/mol
→ C=C(OC)/C(C)=N\C: barrier 41.0 ± 0.6 kcal/mol, ΔE -17.9 ± 0.6 kcal/mol
→ [CH2-]C1=C(OC)C[NH+]1C: barrier 74.0 ± 0.6 kcal/mol, ΔE 50.6 ± 0.6 kcal/mol


CC1=NCC=C1.ClC1=NCC=N1
→ C[C@]1([C@@H]2CN=C(Cl)N2)C=CC=N1: barrier 21.6 ± 0.8 kcal/mol, ΔE -20.8 ± 0.8 kcal/mol
→ CC1=C[C@H]2CN1[C@H]1CN=C(Cl)N21: barrier 22.2 ± 0.8 kcal/mol, ΔE -2.9 ± 0.8 kcal/mol
→ CC1=NCC(C2(Cl)N=CC=N2)C1: barrier 27.9 ± 0.8 kcal/mol, ΔE -19.9 ± 0.8 kcal/mol
→ C[C@]1(N2CC=N[C@@H]2Cl)C=CC=N1: barrier 41.9 ± 0.9 kcal/mol, ΔE -7.0 ± 0.8 kcal/mol


COC#CC(=O)C1(C)CCO1
→ C=C(C)C(=O)C#COC.C=O: barrier 54.5 ± 2.0 kcal/mol, ΔE 9.3 ± 0.4 kcal/mol
→ C=C(CCO)C(=O)C#COC: barrier 61.6 ± 0.5 kcal/mol, ΔE -9.6 ± 0.4 kcal/mol
→ C=C.COC#CC(=O)C(C)=O: barrier 65.3 ± 0.4 kcal/mol, ΔE 6.6 ± 0.4 kcal/mol
→ CC1(C(O)=C=C2CO2)CCO1: barrier 66.8 ± 0.5 kcal/mol, ΔE 12.9 ± 0.4 kcal/mol
→ COC#C[C@H]1O[C@]1(C)CC=O: barrier 75.2 ± 0.5 kcal/mol, ΔE 5.1 ± 0.4 kcal/mol


Nc1ccc(CC=C=CCCl)cc1
→ N=C1C=CC(CC=C=CCCl)=CC1: barrier 81.9 ± 0.9 kcal/mol, ΔE 27.0 ± 0.9 kcal/mol


CO[C@]1(F)CON[C@H](C)S1
→ C/C=N/OCC(F)(S)OC: barrier 47.0 ± 0.7 kcal/mol, ΔE 7.2 ± 0.7 kcal/mol
→ COC1=CONC(C)S1.F: barrier 54.0 ± 0.7 kcal/mol, ΔE 20.1 ± 0.7 kcal/mol
→ CC1NOC=C(F)S1.CO: barrier 83.0 ± 0.7 kcal/mol, ΔE 30.0 ± 0.7 kcal/mol


C=C(CC=N)N(C)C(C)=O
→ C/N=C(/C)CC=N.C=C=O: barrier 56.3 ± 0.7 kcal/mol, ΔE 33.1 ± 0.7 kcal/mol
→ CN1/C(=C\C=N)CC1(C)O: barrier 64.0 ± 0.7 kcal/mol, ΔE 13.7 ± 0.7 kcal/mol
→ C=C(/C=C/N)N(C)C(C)=O: barrier 65.7 ± 0.7 kcal/mol, ΔE -4.3 ± 0.7 kcal/mol
→ C/N=C(\C)CC=N.C=C=O: barrier 78.2 ± 0.7 kcal/mol, ΔE 32.1 ± 0.7 kcal/mol
→ CC(=O)N(C)C1(C)CC=N1: barrier 83.1 ± 0.7 kcal/mol, ΔE 4.8 ± 0.7 kcal/mol
→ CC(=O)N(C)C1CC=NC1: barrier 94.6 ± 0.7 kcal/mol, ΔE -13.9 ± 0.7 kcal/mol
→ C#N.C=C(C)N(C)C(C)=O: barrier 103.7 ± 0.7 kcal/mol, ΔE 7.8 ± 0.7 kcal/mol